Easiest reactions found, calculated (electronic energies, gas phase; products apart; closed-shell steps only; from a machine-learned potential)

reaction, barrier, reaction energy (kcal/mol)
O=C1N[C@@H](Cc2ccccc2)[C@@H]1OC(F)(F)F>>O=CN1[C@@H](Cc2ccccc2)[C@@H]1OC(F)(F)F  97.1 ± 2.3  20.2 ± 1.2
C=C/C(C)=C/CBr>>Br.C=CC(=C)C=C  38.5 ± 0.5  22.4 ± 0.5
C=C/C(C)=C/CBr>>C=CC(C)(Br)C=C  42.0 ± 2.1  5.2 ± 0.5
C=C/C(C)=C/CBr>>CC1=CCC1CBr  44.1 ± 0.5  8.2 ± 0.5
C=C/C(C)=C/CBr>>Br.C=C=C(C)C=C  59.4 ± 0.6  32.0 ± 0.6
C=C/C(C)=C/CBr>>C/C=C(C)\C=C\Br  72.5 ± 0.5  0.6 ± 0.5
C/N=C/C(C=N)=C(/C)S>>CN/C=C(/C=N)C(C)=S  0.6 ± 0.6  -9.6 ± 0.6